Calculated reaction path (gas phase, no zero-point energy; machine-learned potential, ±0.5 kcal/mol)

O=C1SCC1(O)F → O=C(F)CS.[C-]#[O+] (loss of carbon monoxide)

Start (Å)
O -0.917 -1.400 -1.695
C -0.801 -0.577 -0.842
S -1.857 0.710 -0.206
C -0.338 0.937 0.796
C 0.379 -0.214 0.088
O 1.512 0.188 -0.558
F 0.655 -1.258 0.934
H -0.503 0.741 1.851
H 0.136 1.897 0.631
H 1.779 -0.509 -1.167

Saddle point (Å), 43.2 kcal/mol above the start
O -1.398 -2.272 -0.780
C -0.786 -1.378 -0.441
S -1.264 1.074 -0.889
C -0.279 0.876 0.601
C 0.800 -0.076 0.225
O 1.389 0.081 -0.897
F 1.514 -0.682 1.124
H -0.824 0.510 1.467
H 0.229 1.811 0.853
H 0.663 0.571 -1.431

Product (Å), -4.5 kcal/mol from the start
O -1.351 -3.081 -0.781
C -0.948 -2.274 -0.106
S -1.192 1.251 -0.909
C -0.124 0.949 0.508
C 1.102 0.148 0.185
O 1.571 -0.118 -0.865
F 1.703 -0.236 1.329
H -0.705 0.400 1.245
H 0.204 1.877 0.974
H -0.213 1.600 -1.750

Bond lengths, start to saddle to product (Å; atoms in order): C2-S3 1.78, 2.54, 3.62; C2-C5 1.55, 2.16, 3.19; O6-H10 0.96, 1.03, 2.63; S3-H10 3.95, 2.06, 1.34